Computed reactions, easiest found (gas phase, no zero-point energy; relative to separate molecules; closed-shell steps only; from a machine-learned potential, ±0.4 kcal/mol)

Start: C=C(C)S.N

| product | barrier (kcal/mol) | reaction energy (kcal/mol) |
|---|---|---|
| CC(C)(N)S | 55.9 | -17.7 |